[1,3] hydrogen shift: 25 computed examples (gas phase, electronic energies; closed-shell steps only; machine-learned potential)

barrier, reaction energy in kcal/mol
- C=NC(=S)C(CS)S[SiH3] → C=N/C(S)=C(\CS)S[SiH3]: 62.9 ± 0.7, +4.0 ± 0.6
- O=CC1COCO1 → O/C=C1\COCO1: 72.7 ± 0.3, +8.3 ± 0.3
- CCNC(=O)C(C)CF → CCN/C(O)=C(/C)CF: 69.7 ± 0.6, +26.0 ± 0.6
- C=C(N)C(=C=O)NC → CNC(=C=O)C(C)=N: 57.3 ± 0.6, -7.8 ± 0.6
- C=C(C)C1/C(=N\C)N1C → C=C(C)C1=C(NC)N1C: 99.4 ± 0.6, +28.0 ± 0.6
- N/C(=C/O)CSS → NC(C=O)CSS: 67.8 ± 0.5, -5.7 ± 0.5
- CC(=O)C1COCO1 → C=C(O)C1COCO1: 70.2 ± 0.3, +10.2 ± 0.3
- C/C=C/C(=S)C(C)O → CC=C=C(S)C(C)O: 65.9 ± 0.6, +20.2 ± 0.6
- C#COC1C(=O)COC1=O → C#COC1C(=O)OC=C1O: 81.0 ± 0.4, +9.6 ± 0.4
- C[C@H]1CC=C(O)C[C@]1(C)S → C[C@H]1CCC(=O)C[C@]1(C)S: 60.7 ± 0.7, -8.9 ± 0.7
- C=CC(=O)C(C)C(C)(C)Cl → C=C=C(O)C(C)C(C)(C)Cl: 73.6 ± 0.7, +24.7 ± 0.7
- CC(O)(Cl)OC(O)=S → CC(O)(Cl)OC(=O)S: 28.4 ± 0.6, -8.6 ± 0.6
- CC[C@H]1OC(F)=N[C@]1(S)Cl → CC[C@H]1OC(F)=[NH+][C@]1([S-])Cl: 33.9 ± 0.7, +20.7 ± 0.7
- CP(C)NC(=O)[SiH3] → CP(C)/N=C(/O)[SiH3]: 40.6 ± 0.5, +9.9 ± 0.5
- C=C(N)CC[SiH](Cl)C(=S)CC → C=C(N)CC/[Si](Cl)=C(\S)CC: 54.4 ± 0.8, +24.1 ± 0.8
- C=C(C)N(C)/C=N/N → C=C(C)N(C)/[C-]=N/[NH3+]: 55.2 ± 0.6, +49.7 ± 0.6
- C[Si](C)(C)N(N)P → C[Si](C)(C)N([NH3+])[PH-]: 47.7 ± 0.5, +43.5 ± 0.5
- C[C@H]1C(N)=CC[C@@H]1F → C[C@H]1C(=N)CC[C@@H]1F: 71.7 ± 0.6, -1.9 ± 0.6
- N/C(O)=N/C(N)CO → N=C(O)NC(N)CO: 46.8 ± 0.6, +5.2 ± 0.6
- C/C=N/CCO → C=CNCCO: 69.9 ± 0.4, +5.7 ± 0.4
- O=N[C@]12CSC(=O)[C@H](O1)C2=S → O=NC12CSC(=O)C(=C1S)O2: 79.9 ± 0.8, +32.5 ± 0.8
- ClCC1=NCC(Cl)O1 → Cl/C=C1/NCC(Cl)O1: 73.5 ± 0.6, +14.6 ± 0.6
- N/C(=C/O)CSS → N=C(CO)CSS: 66.2 ± 0.5, -1.3 ± 0.5
- C=C(C)CC(C)C=O → C=C(C)C/C(C)=C/O: 73.3 ± 0.3, +6.9 ± 0.3
- CC(=O)OC1COCO1 → C=C(O)OC1COCO1: 74.3 ± 0.4, +25.0 ± 0.4